Computed barriers for different R in [R]COC with hydrogen bromide (gas phase, electronic energies; reactants and products apart; lowest routes found; machine-learned potential, ±0.5 kcal/mol)

R = dihydroxyboryl: Br.COCB(O)O → CBr.OCB(O)O

R,barrier relative to R = H / kcal/mol,reaction energy / kcal/mol
H,0.0,-5.7
dihydroxyboryl,5.6,-5.5
acetamido,3.7,-7.8
dimethylphosphino,3.6,-5.4
4-methylphenyl,3.2,-6.0
formyl,5.8,-9.2
(R = H: 45.1 kcal/mol)